[1,3] hydrogen shift, calculated (electronic energies, gas phase; closed-shell steps only; ±2 kJ/mol)

reaction energy, barrier in kJ/mol
CNC1=C=C(Cl)CCO1 → C/N=C1/C=C(Cl)CCO1: -160, 103
CO[C@](N)(S)[C@H](C)S → CO[C@]([NH3+])([S-])[C@H](C)S: 58, 135
CC[SiH](O)C(=O)NS → CC[SiH](O)/C(O)=N\S: 35, 177
CC(=O)NC1CC1 → C/C(O)=N\C1CC1: 46, 184
COC(=O)C(N)CC=O → CO/C(O)=C(\N)CC=O: 105, 326
O=C(O)[C@H]1C[C@H]1CCl → OC(O)=C1CC1CCl: 152, 331